Calculated reaction path (gas phase, no zero-point energy; from a machine-learned potential, ±0.6 kcal/mol)

CCC(=S)C(=O)OC#N → CCC(=C=O)SN=C=O ([3,3] sigmatropic shift)

Reactant (Å):
C -0.206 1.250 -0.969
C -0.460 1.118 0.535
C -0.329 -0.304 0.979
S -1.462 -1.221 1.671
C 1.044 -0.891 0.814
O 2.017 -0.529 1.380
O 1.171 -1.991 -0.067
C 0.182 -2.256 -0.869
N -0.659 -2.507 -1.625
H 0.807 0.940 -1.230
H -0.320 2.287 -1.274
H -0.907 0.642 -1.536
H -1.455 1.466 0.800
H 0.275 1.709 1.087

Transition state (Å), 17.1 kcal/mol above it:
C 0.145 1.317 -0.934
C -0.463 1.139 0.457
C -0.285 -0.246 1.019
S -1.423 -1.366 1.339
C 1.023 -0.813 1.035
O 2.058 -1.027 1.475
O 0.900 -1.771 -0.673
C -0.229 -2.227 -0.861
N -1.364 -2.566 -0.903
H 1.219 1.135 -0.925
H -0.022 2.335 -1.278
H -0.307 0.629 -1.644
H -1.537 1.320 0.438
H -0.017 1.853 1.152

Product (Å), at -8.9 kcal/mol:
C -0.261 1.163 -1.024
C -0.376 1.159 0.496
C -0.174 -0.212 1.095
S -1.213 -1.573 0.819
C 0.805 -0.519 1.936
O 1.641 -0.794 2.686
O 1.311 -1.971 -1.912
C 0.356 -2.104 -1.254
N -0.673 -2.293 -0.641
H 0.726 0.833 -1.344
H -0.431 2.164 -1.416
H -1.003 0.499 -1.466
H -1.363 1.519 0.791
H 0.356 1.842 0.931

Changing bonds at start, saddle and product (Å; atoms numbered as listed): C5–O7 1.42, 1.96, 4.14; S4–N9 3.63, 2.54, 1.72


C=CCCN=C=O.[BH4-] → [BH3-]N(C=O)CCC=C (addition)

Reactant (Å):
C 0.558 -0.929 -1.050
N 1.267 -2.075 -0.512
C 1.668 -2.415 0.570
O 2.111 -2.920 1.534
C -0.851 -0.816 -0.473
C -1.660 0.184 -1.243
C -1.837 1.446 -0.850
H 0.519 -1.062 -2.131
H 1.104 -0.018 -0.810
H -0.754 -0.502 0.566
H -1.329 -1.797 -0.510
H -2.081 -0.145 -2.190
H -1.389 1.801 0.069
H -2.404 2.142 -1.457
B 1.026 1.358 1.585
H -0.143 1.262 1.968
H 1.510 0.226 1.484
H 1.676 2.012 2.393
H 1.046 1.906 0.480

Transition state (Å), 20.0 kcal/mol above it:
C 0.430 -0.655 -0.885
N 0.943 -1.694 -0.037
C 2.053 -1.411 0.620
O 2.738 -2.154 1.350
C -1.066 -0.428 -0.634
C -1.653 0.580 -1.564
C -2.189 1.745 -1.196
H 0.547 -0.933 -1.944
H 0.959 0.306 -0.756
H -1.210 -0.118 0.402
H -1.563 -1.393 -0.758
H -1.605 0.346 -2.626
H -2.241 2.024 -0.150
H -2.577 2.448 -1.922
B 1.037 0.291 2.212
H 0.307 -0.526 2.672
H 2.417 -0.344 0.488
H 2.102 0.477 2.709
H 0.607 1.095 1.443

Product (Å), at -31.7 kcal/mol:
C 0.646 0.188 -0.363
N 1.254 -0.661 0.631
C 2.101 -1.597 0.194
O 2.670 -2.472 0.844
C -0.856 -0.080 -0.517
C -1.456 0.750 -1.604
C -2.372 1.702 -1.427
H 1.137 0.041 -1.332
H 0.778 1.234 -0.075
H -1.345 0.113 0.437
H -0.982 -1.142 -0.742
H -1.083 0.571 -2.610
H -2.763 1.918 -0.440
H -2.753 2.286 -2.255
B 0.791 -0.468 2.125
H -0.186 -1.175 2.356
H 2.283 -1.527 -0.901
H 1.706 -0.737 2.874
H 0.464 0.714 2.227

Changing bonds at start, saddle and product (Å; atoms numbered as listed): B15–H17 1.24, 2.30, 3.54; N2–B15 4.03, 3.00, 1.58; C3–H17 2.80, 1.13, 1.11


[N-]=[N+]=N/C=C\C(=O)O → N#N.Oc1ccno1 (loss of nitrogen)

Reactant (Å):
C 0.302 0.041 -0.765
C -0.789 0.537 -0.165
N -1.105 0.306 1.174
N -2.154 0.845 1.565
N -3.075 1.270 2.062
C 1.307 -0.804 -0.107
O 1.308 -1.175 1.038
O 2.286 -1.139 -0.981
H 0.461 0.275 -1.806
H -1.475 1.153 -0.734
H 2.905 -1.689 -0.485

Transition state (Å), 28.6 kcal/mol above it:
C 0.334 0.091 -0.982
C -0.719 0.512 -0.223
N -0.827 0.159 1.090
N -2.239 0.885 1.601
N -2.955 1.074 2.423
C 1.243 -0.718 -0.248
O 1.026 -0.961 0.939
O 2.325 -1.195 -0.885
H 0.449 0.351 -2.020
H -1.483 1.133 -0.661
H 2.816 -1.712 -0.236

Product (Å), at -28.4 kcal/mol:
C 0.507 0.057 -1.217
C -0.520 0.407 -0.304
N -0.343 -0.092 0.892
N -3.092 1.395 1.712
N -3.236 1.152 2.772
C 1.324 -0.704 -0.449
O 0.865 -0.819 0.797
O 2.465 -1.328 -0.737
H 0.621 0.320 -2.249
H -1.395 1.011 -0.474
H 2.776 -1.778 0.053

Bond lengths, start to saddle to product (Å; atoms in order): N3–N4 1.24, 1.67, 3.23; N3–O7 2.83, 2.17, 1.41